Calculated reaction energies (gas phase, no zero-point energy; reactants and products apart; closed-shell steps only; ±0.7 kcal/mol)

**CBC.c1ccc(Oc2ccc[nH]2)cc1**

| product | reaction energy (kcal/mol) |
|---|---|
| CB(C)C1C=CCC=C1Oc1ccc[nH]1 | -1.4 |
| CBCC1(Oc2ccccc2)C=CCN1 | -1.4 |


**[SiH3]c1ccc[nH]1.c1ccncc1**

| product | reaction energy (kcal/mol) |
|---|---|
| C1=CC([SiH2]c2ccc[nH]2)C=NC1 | -0.5 |
| C1=CC([SiH2]c2ccc[nH]2)N=CC1 | -2.5 |
| [SiH3]C1=C[C@@H]2[C@@H]3C=C[C@@H](N=C3)[C@@H]2N1 | 19.0 |
| C1=CN([SiH2]c2ccc[nH]2)C=CC1 | -15.6 |
| [SiH3]c1[nH]ccc1C1C=CCC=N1 | 5.9 |


**CS(=O)(=O)CSC(=O)CS**

| product | reaction energy (kcal/mol) |
|---|---|
| CS(=O)([O-])=C/[S+]=C(\O)CS | 38.0 |
| C=S1(=O)CSC(O)(CS)O1 | 45.6 |
| CS(=O)(O)=CSC(=O)CS | 33.0 |
| C=S(=O)(O)CSC(=O)CS | 45.1 |
| CS(=O)(=O)CS.O=C=CS | 31.9 |
| CS(=O)(=O)CS/C(O)=C\S | 14.4 |
| CSCC(=O)SCS(=O)O | 3.6 |


**C=CN(C)C(O)(S)N(C)OC**

| product | reaction energy (kcal/mol) |
|---|---|
| C=CN(C)C(=O)N(C)OC.S | -6.5 |
| C=C[NH+](C)C(O)([S-])N(C)OC | 18.9 |
| C/C=[N+](\C)C(O)([S-])N(C)OC | 8.3 |
| C=CN(C)C(O)(S)NC.C=O | -16.7 |


**O=C1OP(CO)[C@@H]2C[C@H]12**

| product | reaction energy (kcal/mol) |
|---|---|
| O=C1OCP(O)[C@@H]2C[C@H]12 | 2.1 |
| O[C@]12OCP(O1)[C@@H]1C[C@@H]12 | 5.8 |
| O=C(O)[C@H]1C[C@H]1/P=C\O | 20.2 |
| C=C1CP(CO)OC1=O | -5.5 |
| O=C1OP2CCC1OC2 | -11.3 |
| O=C1OCP(C2CC2)O1 | -2.1 |
| C=O.O=C1OP[C@@H]2C[C@H]12 | 24.7 |


**CC1SC(C)(C)C1(C)C**

| product | reaction energy (kcal/mol) |
|---|---|
| C=C(C)C(C)(C)C(C)S | 8.3 |
| C=CC(C)(C)C(C)(C)S | 10.3 |
| CC(C)=S.CC=C(C)C | 23.7 |
| CC(C)=C(C)C.CC=S | 28.9 |
| C=C(C)C(C)SC(C)C | 5.6 |